Addition, calculated reaction energy and barrier (gas phase, electronic energies; relative to separate molecules; machine-learned potential)

(reaction energy, barrier; kJ/mol)
- C=CCN=C=S.c1ccncc1 → S=C=N/C=C/CC1C=CC=CN1: +13 ± 4, 157 ± 4
- Br.FC(F)CN=C=S → FC(F)C/N=C(/S)Br: -8 ± 2, 94 ± 2
- CC(=O)NCN=C=S.O → CC(O)(O)NCN=C=S: +14 ± 3, 168 ± 3
- C#N.C=CCN=C=S → C=NC/C=C\N=C=S: -19 ± 2, 179 ± 2
- C=CN(C)C.NCCN=C=S → C[N+](C)=CC/C([S-])=N\CCN: +79 ± 3, 104 ± 3
- F.S=C=NCCc1ccccc1 → F/C(S)=N\CCc1ccccc1: +23 ± 4, 171 ± 4
- C1=CCC=C1.CN=C=S → C=NC(=S)C1C=CCC1: -15 ± 3, 171 ± 3
- Fc1cncs1.OC1(F)C=NC1 → O[C@@]1(F)C=N[C@H]1[C@@H]1N=CS[C@H]1F: -87 ± 4, 187 ± 4
- C=C1N2CCN12.PN1CC1N=S → S=NC1CN1PCC1N2CCN12: -170 ± 9, 145 ± 9
- F.Fc1ccc(CN=C=S)cc1 → F/C(S)=N\Cc1ccc(F)cc1: +19 ± 4, 160 ± 4